Easiest reactions found, calculated (electronic energies, gas phase; reactants and products apart; closed-shell steps only; ±2 kJ/mol)

# C[C@]1(F)[C@H](N)N(O)[C@@H]2O[C@@]21F
→ C[C@]1(F)[C@@H]2[NH2+][C@@H](N2O)[C@@]1([O-])F: barrier 197 kJ/mol, reaction energy +135 kJ/mol
→ C=C1[C@H](N)N(O)[C@@H]2O[C@]12F.F: barrier 250 kJ/mol, reaction energy +54 kJ/mol
# CCC(O)=C=S.COC1CC1=O
→ CCC(=O)C(=S)[C@]1(O)C[C@H]1OC: barrier 34 kJ/mol, reaction energy -233 kJ/mol
→ CCC(=C=S)OC(=O)CCOC: barrier 137 kJ/mol, reaction energy -251 kJ/mol
→ CC[C@](O)(C=S)OC1=C[C@@H]1OC: barrier 183 kJ/mol, reaction energy -63 kJ/mol
# O=C1O[C@H](O)N[C@H]1F
→ O=C(O)C(F)/N=C/O: barrier 155 kJ/mol, reaction energy +4 kJ/mol
→ F.O=C1C=NC(O)O1: barrier 207 kJ/mol, reaction energy +33 kJ/mol
→ O.O=C1OC=NC1F: barrier 241 kJ/mol, reaction energy +65 kJ/mol
# C=C1NNC1O.CP(CP)CCl
→ CP(CCl)CP[C@]1(C)NN[C@@H]1O: barrier 156 kJ/mol, reaction energy -114 kJ/mol
# C=CC1(P)CO1.S=C=C1NS1
→ C[C@H](C(=S)C1=NS1)[C@@]1(P)CO1: barrier 103 kJ/mol, reaction energy -182 kJ/mol
# C=C1C(P)=C(N(C)C)C1O
→ C=C=C(P)/C(=C/O)N(C)C: barrier 157 kJ/mol, reaction energy +49 kJ/mol
→ C=C/C(P)=C(\C=O)N(C)C: barrier 324 kJ/mol, reaction energy -16 kJ/mol
→ CC1=C(P)C(N(C)C)=C1O: barrier 357 kJ/mol, reaction energy +152 kJ/mol
# COC(N)(N)N=O
→ C=O.NC(N)=NO: barrier 144 kJ/mol, reaction energy -37 kJ/mol
→ COC(=N)N.N=O: barrier 190 kJ/mol, reaction energy +52 kJ/mol
→ CN=O.NC(N)=O: barrier 232 kJ/mol, reaction energy -71 kJ/mol
→ CN.NC(=O)N=O: barrier 287 kJ/mol, reaction energy +7 kJ/mol
# C[SiH2][C@H](CS)[C@@H](C)O
→ C/C=C(\CS)[SiH2]C.O: barrier 269 kJ/mol, reaction energy +49 kJ/mol
→ C=CC(CS)[SiH2]C.O: barrier 291 kJ/mol, reaction energy +63 kJ/mol
→ C=C([SiH2]C)C(C)O.S: barrier 292 kJ/mol, reaction energy +79 kJ/mol
→ C[SiH2]SCCC(C)O: barrier 298 kJ/mol, reaction energy -71 kJ/mol
→ CC=O.C[SiH2]CCS: barrier 363 kJ/mol, reaction energy +55 kJ/mol
→ C.C[SiH2]C(C=O)CS: barrier 369 kJ/mol, reaction energy +34 kJ/mol